Isomers by computed energy, kcal/mol (electronic energies, gas phase; best shapes found; machine-learned potential, ±0.6 kcal/mol)

CCC(=O)CN < CO/C(C)=C\N < C=C(CN)OC
0.0, 20.7, 22.0

---

C[C@H]1N[C@@]1(O)CC#N < C[C@@H](N)C(=O)[C@H]1C=N1 < C[C@H]1N[C@@]1(O)[C@H]1C=N1
0.0, 22.5, 43.4

---

O=CC1SOC1=O < O=C1OS[C@H]2O[C@@H]12 < OC1=C2OC2SO1
0.0, 8.0, 72.5

---

C=C/C=C(\C)N(C=O)OC < C=C(O)/C=C(C)\C=N/OC < C=C=CC(C)(C=O)NOC < C#C/C=C(\C)C(O)NOC < C=C=C[C@]1(C)[C@H](O)N1OC
0.0, 4.1, 26.2, 30.1, 40.9